Loss of carbon dioxide: 6 computed examples (gas phase, no zero-point energy; products apart; closed-shell steps only; ±0.8 kcal/mol)

barrier, reaction energy in kcal/mol
- O=C(O)Cc1ccnc(C(F)F)n1 → C=C1C=CN=C(C(F)F)N1.O=C=O: 29.6, 9.5
- O=C(O)Cc1ncccn1 → C=C1N=CC=CN1.O=C=O: 29.7, 17.9
- O=C(O)Cc1ccnc(S)n1 → C=C1CC=NC(S)=N1.O=C=O: 55.0, 22.2
- COc1ccnc(CC(=O)O)n1 → COc1ccnc(C)n1.O=C=O: 75.1, -5.4
- O=C(O)Cc1nccc(CCO)n1 → Cc1nccc(CCO)n1.O=C=O: 75.9, -4.0
- CN(C)c1ccnc(C(=O)O)n1 → CN(C)c1ccncn1.O=C=O: 78.3, -3.8